Loss of methane, calculated (gas phase, electronic energies; products apart, ions in contact; closed-shell steps only)

reaction energy in eV
CC(C)(O)C(C)([OH2+])CO → C.CC(C)(O)C(=[OH+])CO: 0.65 ± 0.02
CC(=O)CCC=[NH2+] → C.O=C1CCC=[NH+]1: 0.59 ± 0.02
C/C=C(\SC)C(=O)CCCF → C.C=CC(=S)C(=O)CCCF: 0.83 ± 0.03
CCC(CN)=C(N)N → C.C=C(CN)C(=N)N: 0.43 ± 0.02
C[C@@H](S)[C@H]1COC1(C)C → C.CC1(C)OCC1C=S: 0.91 ± 0.03
CC/C=C\CNCC → C.C=C/C=C\NCC: 0.47 ± 0.02
C/C(CP)=C(\O)C(C)(N)O → C.CC(=C\P)/C(O)=C(\N)O: 0.97 ± 0.03
CC(C)=[NH2+] → C.C=C=[NH2+]: 2.41 ± 0.01
CC(C)=C(Cl)C(C)O → C.CC(C)=C(Cl)C=O: 0.48 ± 0.02
CO[C@@H](C)[C@@H](C)NO → C.COC(C)/C=N/O: 0.33 ± 0.02
C=C1CC[C@@](C)(O)[C@]1(O)CO → C.C=C1CCC(=O)C1(O)CO: 0.47 ± 0.02
CC(C)(O)P(C#N)C#CCO → C.CC(=O)P(C#N)C#CCO: 0.56 ± 0.03
CC(=[NH2+])C(C)(C)C → C.CC(C)(C)C#[NH+]: 1.60 ± 0.02
CC(C)=[NH2+] → C.CC#[NH+]: 1.75 ± 0.01
CC(=[NH2+])c1ccncc1 → C.[NH+]#Cc1ccncc1: 1.80 ± 0.03
CC#CCC(C)(Cl)C(C)(C)O → C.CC#CCC(C)(Cl)C(C)=O: 0.37 ± 0.03
CC(=[NH2+])C1CC1 → C.[NH+]#CC1CC1: 1.73 ± 0.02
CC(=[NH2+])Cc1ccccc1 → C.[NH+]#CCc1ccccc1: 1.86 ± 0.03
CC(=[NH2+])c1ccc(C)cc1 → C.Cc1ccc(C#[NH+])cc1: 1.70 ± 0.03
C=C[C@@H]([C@@H](C)O)N(C)OC → C.C=CC(C=O)N(C)OC: 0.59 ± 0.03
[BH3-]/[NH+]=C(/C)C(C)(C)C → C.[BH3-][N+]#CC(C)(C)C: 0.50 ± 0.03
CC(=[NH2+])Cl → C.[NH+]#CCl: 2.32 ± 0.01
CC(=[NH2+])Br → C.[NH+]#CBr: 2.15 ± 0.01
C=N[C@@](C)(CC=O)[C@H](C)CC → C.C=N/C(CC=O)=C(\C)CC: 0.73 ± 0.03
CC(=[NH2+])O → C.NC#[O+]: 2.11 ± 0.01